Addition, calculated reaction energy (electronic energies, gas phase; relative to separate molecules; closed-shell steps only)

(reaction energy; kJ/mol)
C#CCF.F>>C=C(F)CF  -119 ± 2
C#CC=O.CCO>>CC(O)C=C=CO  -89 ± 1
C#CCc1ccccc1.NO>>NO/C=C/Cc1ccccc1  -125 ± 3
C#C[SiH3].C=CO>>CC(O)C=C=[SiH2]  -20 ± 2
C#CB(O)O.c1ccncc1>>C#CB(O)OC1C=CC=CN1  48 ± 3
C#COC(F)(F)F.Cl>>FC(F)(F)O/C=C/Cl  -171 ± 2